Lowest calculated barriers found (electronic energies, gas phase; relative to separate molecules; from a machine-learned potential)

product, barrier, reaction energy (eV)

CB(C)/C=C/O.CC/C=N/C
CCC(/C=C/O)N(C)B(C)C	0.98 ± 0.03	-1.57 ± 0.03
C=N[C@@H](CC)[C@H](CO)B(C)C	1.63 ± 0.03	-0.35 ± 0.03

---

C1=CCC2NC2=C1
N=C1C=C[C@@H]2C[C@H]12	0.70 ± 0.03	-1.63 ± 0.02
C1=CCC=NC=C1	2.31 ± 0.02	-1.93 ± 0.02
C1=CC2=C(CC1)N2	2.66 ± 0.02	+1.01 ± 0.02
Nc1ccccc1	3.11 ± 0.02	-3.37 ± 0.02

---

CCC(=C=S)/C(C)=C(/F)OC
CCC1=C(C)C(F)(OC)C1=S	1.20 ± 0.03	-0.44 ± 0.03
CCC(=C=S)C(C)(C)C(=O)F	1.80 ± 0.09	-1.40 ± 0.03
CCC1(C=S)COC(F)=C1C	2.09 ± 0.09	-0.74 ± 0.03
CC/C(C(C)=S)=C(/C)C(=O)F	2.37 ± 0.09	-1.63 ± 0.03

---

O=C/N=C1\CS1
S=C1COC=N1	0.63 ± 0.02	-0.76 ± 0.02
O/C=N\C1=CS1	1.94 ± 0.02	+1.10 ± 0.02
O=C/N=C/C=S	2.54 ± 0.02	-0.16 ± 0.02